Lowest calculated barriers found (gas phase, no zero-point energy; relative to separate molecules; products apart, ions in contact; closed-shell steps only; from a machine-learned potential)

reaction, reaction energy, barrier (kcal/mol)
CC/C(Cl)=C(\C(C)O)N(C)O >> CC[C@](O)(Cl)/C(=N\C)[C@@H](C)O  -44.6 ± 0.8  49.0 ± 2.1
CC/C(Cl)=C(\C(C)O)N(C)O >> C/C=C(Cl)/C(=N/C)C(C)O.O  -26.3 ± 0.8  50.2 ± 2.2
CC/C(Cl)=C(\C(C)O)N(C)O >> C=N/C(=C(\Cl)CC)C(C)O.O  -27.2 ± 0.8  55.1 ± 0.8
CC/C(Cl)=C(\C(C)O)N(C)O >> CC=C=C(C(C)O)[NH+](C)O.[Cl-]  14.6 ± 0.8  66.0 ± 0.8
CC/C(Cl)=C(\C(C)O)N(C)O >> C=C/C(=C(/Cl)CC)N(C)O.O  11.2 ± 0.8  68.3 ± 0.8
CC/C(Cl)=C(\C(C)O)N(C)O >> C/C=C(Cl)\C(=C/C)N(C)O.O  6.4 ± 0.8  72.6 ± 0.8
C=NOC(F)(CC)OC >> C=NO/C(=C\C)OC.F  27.9 ± 0.6  55.1 ± 0.6
C=NOC(F)(CC)OC >> C#N.CCC(O)(F)OC  -28.1 ± 0.6  58.2 ± 0.7
C=NOC(F)(CC)OC >> C/C=C(/F)OC.C=NO  30.9 ± 0.6  68.8 ± 0.6
C=NOC(F)(CC)OC >> C/C=C(/F)OC.CN=O  43.8 ± 0.7  69.2 ± 0.6
C=NOC(F)(CC)OC >> C/C=C(\F)OC.CN=O  41.3 ± 0.6  70.0 ± 0.6
C=NOC(F)(CC)OC >> C=NOC(=O)CC.CF  5.9 ± 0.6  76.7 ± 0.6
C=NOC(F)(CC)OC >> C#N.CCC(=O)OC.F  -30.3 ± 0.6  81.9 ± 0.6
C=NOC(F)(CC)OC >> CCC(F)(OC)OC=N  -33.1 ± 0.6  84.3 ± 0.6
C[Si](C)(C)/C=C/CS >> C[Si](C)(C)CC1CS1  -2.7 ± 0.6  54.5 ± 0.6
C[Si](C)(C)/C=C/CS >> C[Si](C)(C)C/C=C\S  -1.9 ± 0.6  57.1 ± 0.6
C[Si](C)(C)/C=C/CS >> C=CCS.C=[Si](C)C  54.7 ± 0.6  89.7 ± 0.6
C[Si](C)(C)/C=C/CS >> C.C[Si](C)=C/C=C\S  44.1 ± 0.6  93.0 ± 0.6
CCCC(=O)Cl.CSC(=S)CCl >> CCCC(O)(Cl)S/C(=C/Cl)SC  3.7 ± 0.8  31.5 ± 0.8
CCCC(=O)Cl.CSC(=S)CCl >> CS[C@](S)(CCl)[C@H](C)CC(=O)Cl  -8.8 ± 0.8  72.1 ± 0.9
NC1CCN=C1F >> FC1=NCC=C1.N  10.7 ± 0.5  71.2 ± 0.5
NC1CCN=C1F >> N[C@]12CCN1[C@@H]2F  38.5 ± 0.5  72.0 ± 0.5
NC1CCN=C1F >> F[C@]12NCC[C@H]1N2  22.9 ± 0.5  82.0 ± 0.5
NC1CCN=C1F >> N[C@]1(F)[C@H]2CCN21  38.3 ± 0.5  82.7 ± 0.5
C=NC(SC)C(=O)Cl >> C/N=C/C(=O)Cl.C=S  24.7 ± 0.6  43.3 ± 0.6
C=NC(SC)C(=O)Cl >> C=NC(=C=O)SC.Cl  22.3 ± 0.6  46.6 ± 0.6
C=NC(SC)C(=O)Cl >> CSC/N=C/C(=O)Cl  -1.1 ± 0.6  50.4 ± 0.6
C=NC(SC)C(=O)Cl >> CSC1=NCOC1Cl  -7.8 ± 0.6  55.0 ± 0.6
C=NC(SC)C(=O)Cl >> C=N/C(SC)=C(/O)Cl  9.6 ± 0.6  70.3 ± 0.6
C=NC(SC)C(=O)Cl >> CSC1=C(Cl)OCN1  9.6 ± 0.6  83.2 ± 0.6
C/C=C(/SC(C)(C)C)C(C)F >> C=C(C)C.CCC(=S)C(C)F  19.4 ± 0.8  48.4 ± 0.8
C/C=C(/SC(C)(C)C)C(C)F >> C=C/C(=C\C)SC(C)(C)C.F  12.1 ± 0.8  63.3 ± 0.8
O=C/C=C\c1cccc(C2CCC2)c1 >> O=C=C/C=C1/C=CC=C(C2CCC2)C1  25.8 ± 0.6  43.9 ± 0.7
O=C/C=C\c1cccc(C2CCC2)c1 >> O=C1CC=C2C=CC=C(C3CCC3)C12  8.3 ± 0.6  67.4 ± 0.6